Calculated reactions, lowest barriers found (gas phase, electronic energies; reactants and products apart; closed-shell steps only)

{"reactant": "C[C@@H](/N=C/[C@@]1(C)CN1)ON", "reactions_kcal_mol": [{"product": "C=[NH+][C-](C)/C=N/C(C)ON", "reaction_energy": 8.5, "barrier": 44.4, "error": 0.7, "type": "ring opening"}]}

{"reactant": "C=CC#CC#CSC1C=C1", "reactions_kcal_mol": [{"product": "C=CC#CC(=C=S)C1C=C1", "reaction_energy": -10.2, "barrier": 20.9, "error": 0.7, "type": "[3,3] sigmatropic shift"}, {"product": "C1=C=CCC(SC2C=C2)=C=1", "reaction_energy": 56.8, "barrier": 72.7, "error": 0.8, "type": "ring closure (ring of 6)"}, {"product": "C=C=C=C=C=CSC1C=C1", "reaction_energy": 12.8, "barrier": 85.4, "error": 0.7, "type": "[1,5] hydrogen shift"}, {"product": "C(=C=C1C=C1)=CSC1C=C1", "reaction_energy": 36.8, "barrier": 97.8, "error": 0.8}]}

{"reactant": "C=C1CN[C@@H]1[C@H](C)CNC", "reactions_kcal_mol": [{"product": "C#C[C@H](NC)[C@H](C)CNC", "reaction_energy": 9.4, "barrier": 63.8, "error": 2.1}, {"product": "CNC[C@@H](C)[C@H]1N2C[C@@]12C", "reaction_energy": 18.8, "barrier": 81.5, "error": 0.7}]}

{"reactant": "CC(C)C(C)(S)Br", "reactions_kcal_mol": [{"product": "C[C-]([SH+]Br)C(C)C", "reaction_energy": 25.6, "barrier": 35.3, "error": 0.5, "type": "[1,2] shift of a group"}, {"product": "Br.C=C(S)C(C)C", "reaction_energy": 19.4, "barrier": 35.8, "error": 0.5, "type": "loss of hydrogen bromide"}, {"product": "Br.CC(C)=C(C)S", "reaction_energy": 16.9, "barrier": 37.3, "error": 0.6, "type": "loss of hydrogen bromide"}, {"product": "CC(Br)C(C)(C)S", "reaction_energy": -2.6, "barrier": 60.0, "error": 0.5}, {"product": "C=C(Br)C(C)C.S", "reaction_energy": 20.3, "barrier": 69.8, "error": 2.1, "type": "loss of hydrogen sulfide"}, {"product": "CC(C)=C(C)Br.S", "reaction_energy": 18.2, "barrier": 70.1, "error": 2.1, "type": "loss of hydrogen sulfide"}, {"product": "CC(=S)Br.CCC", "reaction_energy": 19.5, "barrier": 77.6, "error": 0.5}, {"product": "C.CC(C)C(=S)Br", "reaction_energy": 15.6, "barrier": 86.7, "error": 2.1, "type": "loss of methane"}]}

{"reactant": "C=CC(=N)CO.N#CC1=C(S)C1", "reactions_kcal_mol": [{"product": "C[C@@H](C(=N)CO)[C@@]1(C#N)CC1=S", "reaction_energy": -36.0, "barrier": 22.4, "error": 0.8, "type": "addition"}, {"product": "N#CC1(CCC(=N)CO)CC1=S", "reaction_energy": -36.2, "barrier": 27.0, "error": 0.8, "type": "addition"}]}

{"reactant": "CC[C@@]12CCN[C@]1(N)OCC2", "reactions_kcal_mol": [{"product": "CCC1(CCO)CCNC1=N", "reaction_energy": 1.2, "barrier": 39.3, "error": 0.8}, {"product": "CCC1(CCO)CCN=C1N", "reaction_energy": 1.5, "barrier": 46.1, "error": 0.8}, {"product": "CCC1(CCN)CCOC1=N", "reaction_energy": 5.9, "barrier": 52.8, "error": 0.8}, {"product": "CC[C@@]12[CH-]C[NH2+][C@]1(N)OCC2", "reaction_energy": 71.1, "barrier": 78.0, "error": 0.8, "type": "hydrogen shift"}, {"product": "CCC1CCNC(=N)OCC1", "reaction_energy": 8.7, "barrier": 94.3, "error": 0.8}]}